[4+2] cycloaddition: 6 computed examples (electronic energies, gas phase; relative to separate molecules)

(barrier, reaction energy; kJ/mol)
C/N=C(\C)C#N.SC1C=CCC1 → CC1=C=N[C@H]2[C@H](CC[C@H]2S)N1C: 186 ± 4, 77 ± 4
C=C=C(S)C=C.Clc1cc[nH]c1 → C=C1C(S)=CC[C@H]2C(Cl)=CN[C@@H]12: 101 ± 4, -150 ± 4
N=CC#CN=S.NCC=O → N=CC1=C=NSOC1CN: 44 ± 9, -109 ± 9
C1=CN=CCC1.S=C1NCSN1 → C1=N[C@H]2CC[C@@H]1[C@]1(NCSN1)S2: 101 ± 4, -83 ± 4
C=C=C(S)C=C.Clc1cc[nH]c1 → C=C/C(S)=C1\C[C@H]2C=C(Cl)[C@@H]1N2: 103 ± 4, -88 ± 4
C=C(Br)C#CS.C=C(N)PF → NC1(PF)CC(S)=C=C(Br)C1: 89 ± 3, -78 ± 3